Calculated relative energies of isomers, eV (gas phase, electronic energies; best shapes found; ±0.02 eV)

N#CC1CNC(=N)C1 < N#CCC(C#N)CN < N#CCC=C=NCN
0.00, 0.27, 1.44